Calculated relative energies of isomers, kcal/mol (gas phase, no zero-point energy; best shapes found; machine-learned potential, ±0.6 kcal/mol)

| isomer | energy |
|---|---|
| CC(O)(O)CC(=N)[O-] | 0 |
| CC([O-])(O)CC(N)=O | 5 |
| CC(O)(O)/C=C(/N)[O-] | 17 |
| CC(O)(O)/C=C(\N)[O-] | 23 |
| [CH2-]C(O)(O)CC(N)=O | 43 |